Computed reactions and their energies (gas phase, electronic energies; relative to separate molecules; machine-learned potential, ±0.8 kcal/mol)

Start: C#CCOC#C.O=C1CC=C1Br
* C#COC=C=CC1(O)CC=C1Br, ΔE -13.2 kcal/mol  (addition)
* C#COCC(=C)C1(Br)C=CC1=O, ΔE -42.8 kcal/mol  (addition)
* C#CCOC(=C)C1(Br)C=CC1=O, ΔE -51.5 kcal/mol  (addition)
* C#COCC#CC1CC(O)=C1Br, ΔE -18.4 kcal/mol  (addition)